Computed reactions, easiest found (gas phase, electronic energies; relative to separate molecules; closed-shell steps only)

reaction, reaction energy, barrier (kcal/mol)
FC1N=CCN1.N=C=C(Br)CN>>N=C[C@@](Br)(CN)[C@@H]1CNC(F)=N1  -41.4 ± 0.8  43.0 ± 0.8
FC1N=CCN1.N=C=C(Br)CN>>N=C[C@@](Br)(CN)[C@H]1CNC(F)=N1  -41.3 ± 0.8  46.3 ± 0.8
C=C(N)C#CCl.CC#CCC>>CCC1=C(C)CC(N)=C=C1Cl  -45.3 ± 0.8  30.2 ± 0.8
C=C(N)C#CCl.CC#CCC>>C=C=C(CC)C(C)(N)C#CCl  -15.7 ± 0.8  40.2 ± 0.8
C=C(N)C#CCl.CC#CCC>>CC=C=C(C)C(C)(N)C#CCl  -18.5 ± 0.8  44.7 ± 2.1
C=C(N)C#CCl.CC#CCC>>CC#CCCC(Cl)=C=C(C)N  -32.9 ± 0.8  61.8 ± 0.8
CNN1[C@@H](C)[C@H](C)[C@@H]1O>>CNN[C@@H](C)[C@H](C)C=O  -6.4 ± 0.6  40.2 ± 0.6
COC(C)B1CNC1>>CNC/B=C(\C)OC  18.6 ± 0.6  40.1 ± 0.6
CC=C=C(C)C1=[S+][BH2-]1>>CC#C/C(C)=C1/[BH2-][SH+]1  6.8 ± 0.6  33.6 ± 0.6
CC=C=C(C)C1=[S+][BH2-]1>>CC1=CC(C)BC1=S  -29.3 ± 0.6  56.3 ± 0.6
CC=C=C(C)C1=[S+][BH2-]1>>C/C(C1=CC1)=C1\[BH2-][SH+]1  28.0 ± 0.6  59.6 ± 0.6
C/C(=C1/NO1)C(C)(N)O>>C[C@@](N)(O)[C@]1(C)NC1=O  -46.8 ± 0.6  13.2 ± 2.1
C/C(=C1/NO1)C(C)(N)O>>C[C@](N)(O)[C@]1(C)NC1=O  -47.1 ± 0.6  15.2 ± 2.1
C/C(=C1/NO1)C(C)(N)O>>C[C@@](N)(O)[C@]1(C)[C@H]2ON21  12.6 ± 0.6  69.5 ± 0.6
C/C(=C1/NO1)C(C)(N)O>>C[C@](N)(O)[C@]1(C)[C@H]2ON21  13.7 ± 0.6  71.2 ± 0.6